[1,2] hydrogen shift: 6 computed examples (gas phase, no zero-point energy; closed-shell steps only; ±0.5 kcal/mol)

barrier, reaction energy in kcal/mol
[C]1COC=N1 → c1cocn1: 12.4, -65.8
CCC(C)(F)N(O)C#N → CCC(C)(F)[NH+]([O-])C#N: 57.1, 34.0
SN1CC[C@H]2N[C@H]21 → SN1CC[C-]2[NH2+]C21: 66.1, 46.7
S/N=C1\CC=NOC1 → S/N=C1\C[C]NOC1: 75.8, 33.9
CCC/C(F)=C/OC → CCCC(F)[C]OC: 59.7, 38.9
FC1C=NOC1 → FC1[C]NOC1: 75.4, 36.0